Lowest calculated barriers found (gas phase, no zero-point energy; reactants and products apart)

{"reactant": "CN(O)/C(Cl)=C/S", "reactions_ev": [{"product": "C/N=C(/Cl)C(O)S", "barrier": 1.88, "reaction_energy": -1.58, "error": 0.09, "type": "[1,3] shift of a group"}, {"product": "C=N/C(Cl)=C/S.O", "barrier": 2.72, "reaction_energy": -1.19, "error": 0.02, "type": "loss of water"}]}
{"reactant": "C=C1C(=C=S)CC=C1C", "reactions_ev": [{"product": "CC1=CCC2=C1CC2=S", "barrier": 1.72, "reaction_energy": 0.63, "error": 0.03, "type": "ring closure (ring of 4)"}, {"product": "C=C1C(C)=CC=C1C=S", "barrier": 2.98, "reaction_energy": -0.3, "error": 0.03, "type": "[1,3] hydrogen shift"}, {"product": "CC1=C(C)C(=C=S)C=C1", "barrier": 3.62, "reaction_energy": -0.23, "error": 0.03, "type": "[1,5] hydrogen shift"}]}
{"reactant": "C1=C2CCOC=1SCO2", "reactions_ev": [{"product": "C=O.S=C1C#CCCO1", "barrier": 0.48, "reaction_energy": -0.89, "error": 0.03, "type": "retro-[4+2] cycloaddition"}, {"product": "C=S.O=C1C#COCC1", "barrier": 0.67, "reaction_energy": -0.52, "error": 0.03, "type": "retro-[4+2] cycloaddition"}, {"product": "C=C1C#CSCO1.C=O", "barrier": 0.85, "reaction_energy": -0.7, "error": 0.03, "type": "retro-[4+2] cycloaddition"}, {"product": "O=CCC1=C[C]SCO1", "barrier": 1.16, "reaction_energy": -2.61, "error": 0.03}]}
{"reactant": "CN(O)C1CN1.N#CC12OP1S2", "reactions_ev": [{"product": "CN(OC(=N)[C@@]12OP1S2)[C@H]1CN1", "barrier": 2.16, "reaction_energy": -0.65, "error": 0.04, "type": "addition"}]}
{"reactant": "CN1CCC(C(O)O)O1", "reactions_ev": [{"product": "CN1CCC(C=O)O1.O", "barrier": 1.86, "reaction_energy": 0.55, "error": 0.03, "type": "loss of water"}, {"product": "C=NCCC(O)C(O)O", "barrier": 2.44, "reaction_energy": -1.04, "error": 0.03}, {"product": "CN1CC[C@@H](O)[C@@H](O)O1", "barrier": 2.62, "reaction_energy": -0.11, "error": 0.03}, {"product": "C=CNC.O=CC(O)O", "barrier": 2.97, "reaction_energy": -0.16, "error": 0.03}, {"product": "CN1CC/C(=C\\O)O1.O", "barrier": 3.39, "reaction_energy": 0.99, "error": 0.03, "type": "loss of water"}, {"product": "CN(O)CCC=C(O)O", "barrier": 3.48, "reaction_energy": 0.49, "error": 0.03}]}
{"reactant": "OC1C[BH-]2[SH+]C2(O)C1O", "reactions_ev": [{"product": "OC1C[BH-]2SC2([OH2+])C1O", "barrier": 1.66, "reaction_energy": 1.4, "error": 0.03, "type": "[1,3] hydrogen shift"}]}
{"reactant": "C=CC1(C=O)C/C1=N\\C(=C)C", "reactions_ev": [{"product": "C=C/C(C=O)=C1\\CCC(C)=N1", "barrier": 1.58, "reaction_energy": -2.15, "error": 0.04, "type": "[1,5] shift of a group"}, {"product": "C=CC1(C=O)C=C1N=C(C)C", "barrier": 3.01, "reaction_energy": 0.25, "error": 0.03, "type": "[1,5] hydrogen shift"}]}
{"reactant": "C=CC(Br)=C=O.NNC(O)=C=O", "reactions_ev": [{"product": "NNC(=O)C(=O)CCC(Br)=C=O", "barrier": 0.84, "reaction_energy": -2.98, "error": 0.04, "type": "addition"}, {"product": "C=CC(Br)(C=O)C(=O)C(=O)NN", "barrier": 1.31, "reaction_energy": -2.89, "error": 0.04, "type": "addition"}]}